Calculated reactions, lowest barriers found (gas phase, electronic energies; products apart; closed-shell steps only; machine-learned potential, ±3 kJ/mol)

From C=COCC(=O)N(C)C
  C=C(OCC=O)N(C)C   Ea = 235 kJ/mol, energy change +68 kJ/mol
  CN(C)C1CC(=O)CO1   Ea = 238 kJ/mol, energy change -13 kJ/mol
  C=CO/C=C(\[O-])[NH+](C)C   Ea = 299 kJ/mol, energy change +172 kJ/mol
  C=C(O)N(C)C.C=C=O   Ea = 322 kJ/mol, energy change +108 kJ/mol
  C=COCC=O.C=NC   Ea = 378 kJ/mol, energy change +160 kJ/mol
  CN1CCCOCC1=O   Ea = 436 kJ/mol, energy change -64 kJ/mol

From SC/N=C1\CNCS1
  [S-]C/[NH+]=C1\CNCS1   Ea = 133 kJ/mol, energy change +93 kJ/mol
  C=NC/C(S)=N\CS   Ea = 193 kJ/mol, energy change +73 kJ/mol
  C=NC1(S)CNCS1   Ea = 216 kJ/mol, energy change +19 kJ/mol
  C=NC1=CNCS1.S   Ea = 224 kJ/mol, energy change +88 kJ/mol
  C=NCC(=S)NCS   Ea = 264 kJ/mol, energy change -3 kJ/mol
  SCNC12CN1CS2   Ea = 409 kJ/mol, energy change +148 kJ/mol